Calculated reactions, lowest barriers found (gas phase, no zero-point energy; products apart; ±0.5 kcal/mol)

Reactions of CC(Br)(C#N)[SiH2]O
* CC(Br)=C=N[SiH2]O, barrier 46.2 kcal/mol   ΔE 10.1 kcal/mol  ([1,3] shift of a group)
* C[C@H](C#N)[Si@H](O)Br, barrier 49.1 kcal/mol   ΔE -40.5 kcal/mol
* CC(O)(C#N)[SiH2]Br, barrier 50.1 kcal/mol   ΔE 9.9 kcal/mol
* Br.C=C(C#N)[SiH2]O, barrier 55.5 kcal/mol   ΔE 18.0 kcal/mol  (loss of hydrogen bromide)
* N#CC(CBr)[SiH2]O, barrier 77.7 kcal/mol   ΔE -0.7 kcal/mol
* CC(Br)C#N.O=[SiH2], barrier 79.2 kcal/mol   ΔE 46.9 kcal/mol